Calculated reaction energies (gas phase, no zero-point energy; relative to separate molecules; products apart, ions in contact; closed-shell steps only; machine-learned potential)

reactant: C1OC1[CH:1]=[O:2].C[NH:3]C
product: C[N:3](C)[C@H:1]([C@@H]1CO1)[OH:2]
bonds: broken N3-H4; formed C1-N3, O2-H4
reaction energy: -17.4 ± 0.6 kcal/mol

reactant: C1[CH:3]([CH:1]=[O:2])[O:4]1.C[NH:5]C
product: C[N:5](C)[C@H:1]1[O:2][C@@H:3]1C[OH:4]
bonds: broken C3-O4, N5-H6; formed C1-N5, O2-C3, O4-H6
reaction energy: -15.7 ± 0.6 kcal/mol

---

reactant: C#C[BH:1][P:2]([CH3:3])[S:4]C#[N:5]
product: C#C[BH-:1]([P:2]=[CH2:3])[S+:4]=C=[NH:5]
bonds: broken P2-S4, C3-H6; formed B1-S4, N5-H6
reaction energy: 30.6 ± 0.6 kcal/mol

---

reactant: C[C@H]1[CH2:1]C=C[C@@:2]1(C)[OH:3]
product: CC1[CH:1]=CC=[C:2]1C.[OH2:3]
bonds: broken C1-H4, C2-O3; formed O3-H4
reaction energy: 9.9 ± 0.3 kcal/mol

reactant: C[C@H]1CC=C[C@@:1]1([CH3:2])[OH:3]
product: CC1CC=C[C:1]1=[CH2:2].[OH2:3]
bonds: broken C1-O3, C2-H4; formed O3-H4
reaction energy: 11.6 ± 0.3 kcal/mol

reactant: C[C@H]1CC=[CH:1][C@@:2]1(C)[OH:3]
product: CC(CC=[CH2:1])[C:2](C)=[O:3]
bonds: broken C1-C2, O3-H4; formed C1-H4
reaction energy: 5.2 ± 0.3 kcal/mol

reactant: C[C@H:1]1CC=C[C@@:2]1(C)[OH:3]
product: C[CH2:1]C/C=C\[C:2](C)=[O:3]
bonds: broken C1-C2, O3-H4; formed C1-H4
reaction energy: 4.4 ± 0.3 kcal/mol

reactant: C[C@H]1CC=[CH:1][C@@:2]1(C)[OH:3]
product: CC1CC=[C:1]=[C:2]1C.[OH2:3]
bonds: broken C1-H4, C2-O3; formed O3-H4
reaction energy: 73.5 ± 0.3 kcal/mol

---

reactant: CS[c:1]1cc[cH:2]o1.O[CH:4]=[CH2:3]
product: CS[C@:1]12C=C[C@H:2](O1)[CH2:3][C@H:4]2O
bonds: formed C1-C4, C2-C3
reaction energy: -11.8 ± 0.7 kcal/mol

reactant: C(=[CH2:3])[OH:4].CS[c:2]1occ[cH:1]1
product: CS[C:2]1([CH2:3]C=[O:4])OC=C[CH2:1]1
bonds: broken O4-H5; formed C1-H5, C2-C3
reaction energy: -14.9 ± 0.7 kcal/mol

reactant: C(=[CH2:3])[OH:4].CSc1c[cH:1][cH:2]o1
product: CSC1=C[CH:1]([CH2:3]C=[O:4])[CH2:2]O1
bonds: broken O4-H5; formed C1-C3, C2-H5
reaction energy: -15.5 ± 0.7 kcal/mol

reactant: CS[c:1]1cc[cH:2]o1.OC=[CH2:3]
product: CS[C:1]1(/[CH:3]=C/O)C=C[CH2:2]O1
bonds: broken C3-H4; formed C1-C3, C2-H4
reaction energy: -5.8 ± 0.7 kcal/mol

---

reactant: CN(C)[CH:4]=[CH2:3].O=[CH:1][Cl:2]
product: CN(C)[CH:4]([Cl:2])[CH2:3][CH:1]=O
bonds: broken C1-Cl2; formed C1-C3, Cl2-C4
reaction energy: -20.5 ± 0.6 kcal/mol

reactant: CN(C)[CH:4]=[CH2:3].O=[CH:1][Cl:2]
product: CN(C)[CH:4]([CH:1]=O)[CH2:3][Cl:2]
bonds: broken C1-Cl2; formed C1-C4, Cl2-C3
reaction energy: -12.2 ± 0.6 kcal/mol

reactant: C=[CH:3][N:4](C)C.O=[CH:1][Cl:2]
product: C=[CH:3][Cl:2].C[N:4](C)[CH:1]=O
bonds: broken C1-Cl2, C3-N4; formed C1-N4, Cl2-C3
reaction energy: -10.2 ± 0.6 kcal/mol

reactant: C=C[N:4](C)[CH3:5].[CH:1](=[O:2])[Cl:3]
product: C=C[N+:4]1(C)[CH:1]([OH:2])[CH2:5]1.[Cl-:3]
bonds: broken C1-Cl3, C5-H6; formed C1-N4, C1-C5, O2-H6
reaction energy: 34.5 ± 0.6 kcal/mol

---

reactant: CC(C)[c:1]1cc[cH:2]o1.[SH2:3]
product: CC(C)[C:1]1([SH:3])C=C[CH2:2]O1
bonds: broken S3-H4; formed C1-S3, C2-H4
reaction energy: 0.4 ± 0.6 kcal/mol

reactant: CC(C)[c:1]1cc[cH:2]o1.[SH2:3]
product: CC(C)[C@@H:1]1C=C[C@@H:2]([SH:3])O1
bonds: broken S3-H4; formed C1-H4, C2-S3
reaction energy: -0.5 ± 0.6 kcal/mol

reactant: CC(C)c1c[cH:1][cH:2]o1.[SH2:3]
product: CC(C)C1=C[CH:1]([SH:3])[CH2:2]O1
bonds: broken S3-H4; formed C1-S3, C2-H4
reaction energy: -3.1 ± 0.6 kcal/mol

reactant: CC(C)[c:2]1occ[cH:1]1.[SH2:3]
product: CC(C)[C@H:2]1OC=C[C@@H:1]1[SH:3]
bonds: broken S3-H4; formed C1-S3, C2-H4
reaction energy: -2.0 ± 0.6 kcal/mol

reactant: CC(C)[c:2]1occ[cH:1]1.[SH2:3]
product: CC(C)[C:2]1([SH:3])OC=C[CH2:1]1
bonds: broken S3-H4; formed C1-H4, C2-S3
reaction energy: -2.2 ± 0.6 kcal/mol

---

reactant: C[BH:3]C.O=[CH:1][SH:2]
product: C[B:3](C)[SH:2].O=[CH2:1]
bonds: broken C1-S2, B3-H4; formed C1-H4, S2-B3
reaction energy: -21.6 ± 0.4 kcal/mol

reactant: C[BH:2]C.O=C[SH:1]
product: C[B:2](C)[S:1]C=O.[H:3][H:4]
bonds: broken S1-H3, B2-H4; formed S1-B2, H3-H4
reaction energy: -15.3 ± 0.4 kcal/mol

reactant: C[BH:4][CH3:3].O=[CH:1][SH:2]
product: C[BH:4][SH:2].O=[CH:1][CH3:3]
bonds: broken C1-S2, C3-B4; formed C1-C3, S2-B4
reaction energy: -19.2 ± 0.4 kcal/mol

---

reactant: CN/C=C1/C=C[CH2:1][O:2]1
product: C/[NH+]=C/C(=C/C=[CH2:1])[O-:2]
bonds: broken C1-O2
reaction energy: 11.4 ± 0.6 kcal/mol

reactant: CN/[CH:1]=C1/C=C[CH2:2]O1
product: CN[CH2:1]c1cc[cH:2]o1
bonds: broken C2-H3; formed C1-H3
reaction energy: -11.2 ± 0.6 kcal/mol

reactant: C[NH:1]/C=C1/C=[CH:2]CO1
product: C/[N:1]=C/C1=C[CH2:2]CO1
bonds: broken N1-H3; formed C2-H3
reaction energy: -0.8 ± 0.6 kcal/mol

reactant: CN/C=[C:1]1/C=[CH:2][CH2:3][O:4]1
product: CNC=[C:1]=C[CH2:2][CH:3]=[O:4]
bonds: broken C1-O4, C3-H5; formed C2-H5
reaction energy: 19.9 ± 0.6 kcal/mol

reactant: C1=[CH:2]CO/C1=C\N[CH3:1]
product: C1=C([CH-][NH+]=[CH2:1])OC[CH2:2]1
bonds: broken C1-H3; formed C2-H3
reaction energy: 25.3 ± 0.6 kcal/mol

---

reactant: N[C@]1(C(=O)Cl)CO[C@@:2]([CH3:1])([Cl:3])S1
product: NC1(C(=O)Cl)CO[C:2](=[CH2:1])S1.[ClH:3]
bonds: broken C1-H4, C2-Cl3; formed Cl3-H4
reaction energy: 17.2 ± 0.8 kcal/mol

reactant: C[C@@]1(Cl)OC[C@:1]([NH2:2])([C:3](=O)[Cl:4])S1
product: CC1(Cl)OC[C:1](=[NH:2])S1.[ClH:4].[O+]#[C-:3]
bonds: broken C1-C3, N2-H5, C3-Cl4; formed Cl4-H5
reaction energy: 16.1 ± 0.8 kcal/mol

reactant: C[C@@]1(Cl)OC[C@@:1](C(=O)Cl)([NH2:2])[S:3]1
product: CC(Cl)(OC[C:1](C(=O)Cl)=[NH:2])[SH:3]
bonds: broken C1-S3, N2-H4; formed S3-H4
reaction energy: 15.1 ± 0.8 kcal/mol

reactant: C[C@@]1(Cl)OC[C@]([NH2:1])([C:2](=O)[Cl:3])S1
product: C[C@@]1(Cl)OC[C@]2(S1)[NH:1][C:2]2=O.[ClH:3]
bonds: broken N1-H4, C2-Cl3; formed N1-C2, Cl3-H4
reaction energy: 37.4 ± 0.8 kcal/mol

reactant: C[C@@]1(Cl)OC[C@]([NH2:1])([C:2](Cl)=[O:3])S1
product: C[C@@]1(Cl)OC[C@]2(S1)[NH:1][C@:2]2(Cl)[OH:3]
bonds: broken N1-H4; formed N1-C2, O3-H4
reaction energy: 26.2 ± 0.8 kcal/mol

---

reactant: B[C@H:1]1[C@:2](C)(OCC)[C@@:3]1(OC)[Br:4]
product: B/[CH:1]=[C:3](/OC)[C:2](C)(OCC)[Br:4]
bonds: broken C1-C2, C3-Br4; formed C2-Br4
reaction energy: -14.1 ± 0.8 kcal/mol

reactant: CCO[C@@]1(C)[C@H:2]([BH2:1])[C@:3]1(OC)[Br:4]
product: CCO[C@@]1(C)[CH-:2][BH:1][Br+:4][C@@H:3]1OC
bonds: broken B1-H5, C2-C3, C2-H6; formed B1-Br4, C2-H5, C3-H6
reaction energy: -1.1 ± 0.8 kcal/mol

reactant: B[C@H:1]1[C@](C)(OCC)[C@:2]1(Br)[O:3]C
product: B[C:1]1=[C:2](Br)C1(C)OCC.C[OH:3]
bonds: broken C1-H4, C2-O3; formed O3-H4
reaction energy: 34.4 ± 0.8 kcal/mol

reactant: B[C@@H]1[C@@](Br)(OC)[C@@]1(C)[O:1][CH2:2][CH3:3]
product: B[C@@H]1[C@@](Br)(OC)[C@@]1(C)[OH:1].[CH2:2]=[CH2:3]
bonds: broken O1-C2, C3-H4; formed O1-H4
reaction energy: 15.8 ± 0.8 kcal/mol

---

reactant: O=[CH:1][O:2]c1ccccc1
product: [O+]#[C-:1].c1ccc([OH:2])cc1
bonds: broken C1-O2, C1-H3; formed O2-H3
reaction energy: 5.9 ± 0.4 kcal/mol

reactant: O=[CH:1][O:2][c:3]1ccccc1
product: O=[C:1]=[O:2].c1cc[cH:3]cc1
bonds: broken C1-H4, O2-C3; formed C3-H4
reaction energy: -20.9 ± 0.4 kcal/mol

---

reactant: C[SH:3].c1ccc(O[c:1]2cc[cH:2]o2)cc1
product: C[S:3][C@H:2]1C=C[C@H:1](Oc2ccccc2)O1
bonds: broken S3-H4; formed C1-H4, C2-S3
reaction energy: -11.1 ± 1.0 kcal/mol

reactant: S[CH3:3].c1ccc(O[c:1]2cc[cH:2]o2)cc1
product: S[CH2:3][C:1]1(Oc2ccccc2)C=C[CH2:2]O1
bonds: broken C3-H4; formed C1-C3, C2-H4
reaction energy: -12.6 ± 1.0 kcal/mol

reactant: C[SH:3].c1coc(Oc2ccc[cH:1][cH:2]2)c1
product: C[S:3][CH:1]1C=CC=C(Oc2ccco2)[CH2:2]1
bonds: broken S3-H4; formed C1-S3, C2-H4
reaction energy: 8.1 ± 1.0 kcal/mol